Calculated reactions, lowest barriers found (gas phase, electronic energies; relative to separate molecules; products apart, ions in contact; closed-shell steps only)

CC(C)C1=CC(O)C1
  C=C(/C=C/O)C(C)C   ΔE -40 ± 1 kJ/mol, barrier 118 ± 1 kJ/mol  (ring opening)
  C=C(CC=O)C(C)C   ΔE -57 ± 1 kJ/mol, barrier 307 ± 1 kJ/mol
  C/C(=C\C=O)C(C)C   ΔE -77 ± 1 kJ/mol, barrier 321 ± 1 kJ/mol
  CC(C)C1=CC=C1.O   ΔE 205 ± 1 kJ/mol, barrier 338 ± 1 kJ/mol  (loss of water)

CCN(C)C(F)CO
  CCN(C)/C=C/O.F   ΔE 74 ± 2 kJ/mol, barrier 161 ± 2 kJ/mol  (loss of hydrogen fluoride)
  C=C.CNC(F)CO   ΔE 97 ± 2 kJ/mol, barrier 324 ± 2 kJ/mol  (loss of ethylene)
  C=C(F)N(C)CC.O   ΔE 47 ± 2 kJ/mol, barrier 336 ± 2 kJ/mol  (loss of water)
  C/N=C\CO.CCF   ΔE 101 ± 2 kJ/mol, barrier 370 ± 2 kJ/mol
  C=O.CCN(C)CF   ΔE 90 ± 2 kJ/mol, barrier 436 ± 2 kJ/mol  (loss of formaldehyde)

NCN1CS1.O=C1CC2CN12
  CC1CN1C(=O)NCN1CS1   ΔE -172 ± 3 kJ/mol, barrier 204 ± 3 kJ/mol

CCC(Cl)(NN)OC
  CC/C(=N\N)OC.Cl   ΔE 35 ± 2 kJ/mol, barrier 53 ± 2 kJ/mol  (loss of hydrogen chloride)
  CC/C(Cl)=N\N.CO   ΔE 68 ± 2 kJ/mol, barrier 261 ± 2 kJ/mol  (loss of methanol)
  CC/C(Cl)=N/N.CO   ΔE 41 ± 2 kJ/mol, barrier 262 ± 2 kJ/mol  (loss of methanol)
  CCC(=O)[NH+](C)N.[Cl-]   ΔE 23 ± 2 kJ/mol, barrier 264 ± 2 kJ/mol  (loss of chloride)
  CC/C(=N\N)[OH+]C.[Cl-]   ΔE 211 ± 2 kJ/mol, barrier 278 ± 2 kJ/mol  (loss of chloride)
  CC.CO/C(Cl)=N/N   ΔE 64 ± 2 kJ/mol, barrier 475 ± 3 kJ/mol  (loss of ethane)

O=C=C1CNC1[SiH3]
  O=C[C@]12CN[C@H]1[SiH2]2   ΔE 9 ± 2 kJ/mol, barrier 159 ± 2 kJ/mol
  O=CC1=CNC1[SiH3]   ΔE -44 ± 2 kJ/mol, barrier 299 ± 2 kJ/mol  ([1,3] hydrogen shift)

C=C/C(C)=N\N.O=C1SC=NOS1=O
  C=CC(C)(N=N)C1(O)SC=NOS1=O   ΔE -16 ± 4 kJ/mol, barrier 95 ± 4 kJ/mol  (addition)

CSC.N=CC(O)=C=O
  CSCC(=O)/C(O)=C\N   ΔE -166 ± 3 kJ/mol, barrier 169 ± 3 kJ/mol  (addition)

C=NC[C@H](Br)[C@](C)(N)[C@@H](C)N
  C=NC[C-](Br)[C@](C)([NH3+])[C@@H](C)N   ΔE 220 ± 3 kJ/mol, barrier 271 ± 3 kJ/mol  ([1,3] hydrogen shift)
  C[C@]1(N)CNC[C@H](Br)[C@]1(C)N   ΔE -85 ± 3 kJ/mol, barrier 395 ± 3 kJ/mol
  C=NCCBr.CC(=N)C(C)N   ΔE 73 ± 3 kJ/mol, barrier 395 ± 3 kJ/mol
  C=NCC(Br)C(C)=N.CCN   ΔE 76 ± 3 kJ/mol, barrier 411 ± 3 kJ/mol
  C=NC[C@H](Br)[C@H](C)N.CC=N   ΔE 78 ± 3 kJ/mol, barrier 417 ± 3 kJ/mol

N=C(N)/C(C=O)=C\CCl
  NC(N)=C(C=O)/C=C/Cl   ΔE -16 ± 3 kJ/mol, barrier 101 ± 3 kJ/mol  ([1,5] hydrogen shift)
  [Cl-].[NH2+]=C1NCC=C1C=O   ΔE 37 ± 3 kJ/mol, barrier 114 ± 3 kJ/mol  (loss of chloride)
  N.N#C/C(C=O)=C\CCl   ΔE 61 ± 3 kJ/mol, barrier 263 ± 3 kJ/mol  (loss of ammonia)
  N=C1NC(O)/C1=C/CCl   ΔE 74 ± 3 kJ/mol, barrier 285 ± 3 kJ/mol
  C=CC(=C=O)C(=N)N.Cl   ΔE 77 ± 3 kJ/mol, barrier 314 ± 3 kJ/mol  (loss of hydrogen chloride)
  N=C(N)C(=C\O)/C=C/Cl   ΔE 1 ± 3 kJ/mol, barrier 386 ± 3 kJ/mol  ([1,5] hydrogen shift)

CCC#C/C(=C\S)OCN
  CCC=C=C(C=S)OCN   ΔE 4 ± 3 kJ/mol, barrier 124 ± 3 kJ/mol  ([1,5] hydrogen shift)

C[C@H](C/C=C/[C@@]1(C)CP1)NO
  C[C@H](C/C=C/[C@@]1(C)CP1)[NH2+][O-]   ΔE 78 ± 3 kJ/mol, barrier 197 ± 3 kJ/mol  ([1,2] hydrogen shift)

C=C(S)N(C)O.O=C(O)c1conn1
  C=C(S)N(C)OC(O)(O)c1conn1   ΔE -5 ± 4 kJ/mol, barrier 163 ± 4 kJ/mol  (addition)
  CN(O)C(S)COC(=O)c1conn1   ΔE -55 ± 4 kJ/mol, barrier 183 ± 4 kJ/mol  (addition)
  CN(O)[C@]1(S)CN2N=C(C(=O)O)[C@H]1O2   ΔE 17 ± 4 kJ/mol, barrier 186 ± 4 kJ/mol  ([4+2] cycloaddition)